Reactions found by calculation (electronic energies, gas phase; ±0.8 kcal/mol)

C/[N:1]=C(F)/N=C1/CCCC[NH:2]1 → C[NH:1]/C(F)=N\C1=[N:2]CCCC1 ([1,5] hydrogen shift): broken N2-H3; formed N1-H3; activation energy 8 kcal/mol, ΔE = 2 kcal/mol

C/[N:1]=C(F)/N=[C:2]1/CCC[CH2:3]N1 → C[NH:1]/C(F)=N\[C@:2]12CCC[C@H:3]1N2 (rearrangement): broken C3-H4; formed N1-H4, C2-C3; activation energy 73 kcal/mol, ΔE = 29 kcal/mol

C/N=C(F)/N=[C:1]1/CCC[CH2:2][NH:3]1 → C/N=C(F)/N=[CH:1]/CCC[CH:2]=[NH:3] (rearrangement): broken C1-N3, C2-H4; formed C1-H4; activation energy 88 kcal/mol, ΔE = 32 kcal/mol